Computed reactions and their energies (gas phase, electronic energies; reactants and products apart; closed-shell steps only)

Reactions of CC1=C(O)NO1.ClC1=CCCC1

| product | reaction energy (eV) | kind |
|---|---|---|
| C[C@]1([C@@H]2CCC[C@H]2Cl)ONC1=O | -2.31 ± 0.04 | addition |
| C[C@]1([C@H]2CCC[C@@H]2Cl)ON=C1O | -1.99 ± 0.04 | addition |
| C[C@]1([C@@]2(Cl)C=CCC2)ON[C@@H]1O | -1.45 ± 0.04 | addition |

---

Reactions of C=C(SC)S[SiH]1CC1

| product | reaction energy (eV) | kind |
|---|---|---|
| C/[S+]=C(/C)S[Si-]1CC1 | 0.92 ± 0.03 | [1,4] hydrogen shift |
| C=[SiH]CCC(=S)SC | 0.46 ± 0.02 |  |
| C/[S+]=C1/CCC[SiH-]S1 | 0.26 ± 0.02 | [1,4] shift of a group |
| C=C1SC[SiH](CC)S1 | -1.72 ± 0.02 |  |
| CCC(=S)S[SiH]1CC1 | -0.47 ± 0.02 | [1,3] shift of a group |

---

Reactions of N#CN1CC1Cl

| product | reaction energy (eV) | kind |
|---|---|---|
| N#C/N=C\CCl | -0.76 ± 0.02 |  |
| C/C(Cl)=N/C#N | -1.18 ± 0.02 |  |
| N=C1[C@H]2[C@@H](Cl)N12 | 1.11 ± 0.02 |  |

---

Reactions of CC(C)C(CO)P(C)C

| product | reaction energy (eV) | kind |
|---|---|---|
| C=C(C(C)C)P(C)C.O | 0.37 ± 0.03 | loss of water |
| C=CC(C)C.CP(C)O | 0.05 ± 0.03 |  |
| C=O.CC(C)CP(C)C | 0.70 ± 0.03 | loss of formaldehyde |

---

Reactions of CC1=C(C)C(O)C(O)=C1

| product | reaction energy (eV) | kind |
|---|---|---|
| CC1=CC(O)C(O)=C1C | -0.03 ± 0.02 | [1,5] hydrogen shift |
| CC1=CC(O)(O)C=C1C | -0.08 ± 0.02 | [1,5] shift of a group |
| CC1=CC(=O)[C@H](O)[C@H]1C | -0.68 ± 0.02 |  |
| CC1=C(C)C(O)C(=O)C1 | -0.52 ± 0.02 | [1,3] hydrogen shift |
| CC1=C(C)[C@H]2O[C@@]2(O)C1 | 0.38 ± 0.02 |  |

---

Reactions of C=C(/C=C/C)CC(=N)O

| product | reaction energy (eV) | kind |
|---|---|---|
| C=C(/C=C/C)CC(N)=O | -0.52 ± 0.03 | [1,3] hydrogen shift |
| C=C(C)/C=C/C.N=C=O | 0.20 ± 0.03 | loss of isocyanic acid |
| C=C1CC(=O)NC(C)C1 | -0.98 ± 0.03 |  |
| C=C1CC(=O)NC1CC | -0.86 ± 0.03 |  |
| C=C1CC(=N)OC(C)C1 | -0.19 ± 0.03 |  |